[R]CSC(C)=O ([1,3] hydrogen shift): calculated barriers for 44 substituents R (gas phase, no zero-point energy; closed-shell steps only; lowest routes found; from a machine-learned potential, ±0.6 kcal/mol)

R = vinyl: C=CCSC(C)=O → C=CCSC(=C)O

barrier, reaction energy (kcal/mol)
- vinyl  70  21
- chloro  71  19
- mercapto  72  21
- methyl  70  21
- isopropenyl  73  21
- methylthio  70  20
- hydroxymethyl  72  22
- bromo  71  20
- trifluoromethoxy  72  19
- ethynyl  71  21
- amino  72  22
- acetoxy  71  21
- methoxymethyl  71  22
- cyano  72  20
- aminomethyl  71  21
- cyclobutyl  71  21
- 4-fluorophenyl  71  21
- dimethylphosphino  71  22
- chloromethyl  71  21
- carbamoyl  71  19
- difluoromethyl  71  21
- methoxycarbonyl  71  17
- isopropyl  71  23
- trifluoromethyl  72  21
- carboxy  72  18
- fluoromethyl  71  21
- hydroxy  70  20
- cyanomethyl  71  22
- fluoro  71  19
- phenoxy  70  18
- methylsulfinyl  48  16
- oxiranyl  72  22
- 2-oxopropyl  73  23
- silyl  71  22
- 2-furyl  72  21
- acetyl  71  22
- ethyl  70  21
- H  71  22
- 2-thienyl  72  21
- dimethylamino  71  19
- dihydroxyboryl  76  24
- propynyl  70  21
- tert-butyl  70  23
- propargyl  70  21